Loss of acetic acid, calculated reaction energy and barrier (gas phase, electronic energies; products apart; closed-shell steps only; ±0.6 kcal/mol)

(reaction energy, barrier; kcal/mol)
- CC(=O)O/C(CCN)=N/O → CC(=O)O.NCC=C=NO: 31.0, 64.8
- CC(=O)OC(CC(C)C)N=O → CC(=O)O.CC(C)/C=C/N=O: 12.2, 75.3
- CC(=O)O/C(C)=N/O → C=C=NO.CC(=O)O: 32.2, 64.0
- C=C(N)C(=C)OC(C)=O → C#CC(=C)N.CC(=O)O: 28.3, 61.1
- CC(=O)OC/C=N\O → C=CN=O.CC(=O)O: 26.9, 53.3
- O=C(O)C/C(S)=N\O → CC(=O)O.ON=C=S: 21.0, 88.6